Computed barriers for different R in [R]COC(C)=O with phosphine (electronic energies, gas phase; reactants and products apart; closed-shell steps only; lowest routes found; machine-learned potential, ±0.6 kcal/mol)

R = silyl: CC(=O)OC[SiH3].P → CC=O.[SiH3]COP

| R | barrier (kcal/mol) | reaction energy (kcal/mol) |
|---|---|---|
| fluoro | 71 | 10 |
| dihydroxyboryl | 71 | 14 |
| silyl | 72 | 13 |
| H | 73 | 12 |
| carbamoyl | 73 | 10 |
| methoxymethyl | 74 | 12 |
| trifluoromethoxy | 74 | 11 |
| hydroxymethyl | 74 | 13 |
| dimethylamino | 76 | 10 |